Calculated reactions (electronic energies, gas phase; relative to separate molecules; closed-shell steps only)

# C=NCCS.O=C(F)N1C=N1
  C=[N+](/C=N\N=C(\[O-])F)CCS   barrier 117 ± 3 kJ/mol

# CN(S)C(O)C(C)(N)N
  CC(N)(N)C=O.CNS   barrier 187 ± 3 kJ/mol
  CC(=N)C(O)N(C)S.N   barrier 273 ± 3 kJ/mol  (loss of ammonia)
  CC(=N)N.CN(S)CO   barrier 357 ± 3 kJ/mol

# CC/C(OOF)=C(/C)N=C=S
  CCC(=O)/C(C)=N/C#[S+].[O-]F   barrier 27 ± 3 kJ/mol  (dissociation)

# COC(=O)C/[O+]=C(\O)CN
  CO/C(O)=C\[O+]=C(/O)CN   barrier 292 ± 3 kJ/mol  ([1,3] hydrogen shift)
  COC(=O)CO/C(O)=C/[NH3+]   barrier 383 ± 3 kJ/mol  ([1,2] hydrogen shift)

# CCC(=C=C1NO1)N=O
  CC/C(N=O)=C1/NC1=O   barrier 61 ± 9 kJ/mol  ([1,3] shift of a group)
  CCC(=C=C1[N-][OH+]1)N=O   barrier 214 ± 9 kJ/mol  ([1,2] hydrogen shift)

# CON(N)C(C)(C)S[SiH3]
  CC(C)(N=N)S[SiH3].CO   barrier 174 ± 3 kJ/mol  (loss of methanol)
  CC1(C)S[SiH2]N1N.CO   barrier 245 ± 9 kJ/mol  (loss of methanol)
  C.CC1(C)S[SiH2]ON1N   barrier 295 ± 3 kJ/mol  (loss of methane)